Calculated reactions, lowest barriers found (gas phase, no zero-point energy; products apart; ±0.6 kcal/mol)

{
  "reactant": "C[BH2-][OH+]CBr",
  "reactions_kcal_mol": [
    {
      "product": "CBOCBr.[H][H]",
      "barrier": 24.6,
      "reaction_energy": -20.1,
      "type": "loss of hydrogen"
    },
    {
      "product": "BOCBr.C",
      "barrier": 26.4,
      "reaction_energy": -21.1,
      "type": "loss of methane"
    },
    {
      "product": "Br.CBOC",
      "barrier": 33.4,
      "reaction_energy": -35.9,
      "type": "loss of hydrogen bromide"
    },
    {
      "product": "BOCC.Br",
      "barrier": 51.5,
      "reaction_energy": -26.8,
      "type": "loss of hydrogen bromide"
    },
    {
      "product": "BO.CCBr",
      "barrier": 77.7,
      "reaction_energy": -33.5
    }
  ]
}


{
  "reactant": "C[C@@]1(F)NC[C@H]1C#N",
  "reactions_kcal_mol": [
    {
      "product": "CC1=C(C#N)CN1.F",
      "barrier": 43.5,
      "reaction_energy": 18.3,
      "type": "loss of hydrogen fluoride"
    },
    {
      "product": "C=C1NCC1C#N.F",
      "barrier": 44.8,
      "reaction_energy": 20.8,
      "type": "loss of hydrogen fluoride"
    },
    {
      "product": "CC1=NCC1C#N.F",
      "barrier": 46.5,
      "reaction_energy": 14.6,
      "type": "loss of hydrogen fluoride"
    },
    {
      "product": "C=C(F)NCC=C=N",
      "barrier": 63.6,
      "reaction_energy": 28.0
    }
  ]
}


{
  "reactant": "CC(NCCl)N(C)C",
  "reactions_kcal_mol": [
    {
      "product": "C=NC(C)N(C)C.Cl",
      "barrier": 28.1,
      "reaction_energy": 19.2,
      "type": "loss of hydrogen chloride"
    },
    {
      "product": "C=CNCCl.CNC",
      "barrier": 74.4,
      "reaction_energy": 22.7,
      "type": "loss of dimethylamine"
    }
  ]
}


{
  "reactant": "C=C(C)/N=C/NCO",
  "reactions_kcal_mol": [
    {
      "product": "C=C(C)NC=N.C=O",
      "barrier": 24.5,
      "reaction_energy": 21.5,
      "type": "loss of formaldehyde"
    },
    {
      "product": "CC1=NC(NCO)C1",
      "barrier": 39.2,
      "reaction_energy": 11.7,
      "type": "ring closure (ring of 4)"
    },
    {
      "product": "C=C(C)N/C=N/CO",
      "barrier": 49.8,
      "reaction_energy": 5.1,
      "type": "[1,3] hydrogen shift"
    },
    {
      "product": "C=N/C=N/C(=C)C.O",
      "barrier": 61.8,
      "reaction_energy": 23.6,
      "type": "loss of water"
    }
  ]
}